Ring opening: 6 computed examples (gas phase, no zero-point energy; closed-shell steps only)

barrier, reaction energy in kJ/mol
- O=C=C1ON2CC1=CNS2 → O=C=C([O-])C1=CN[S+]=NC1: 30 ± 3, -184 ± 9
- NC1=C2SC2C1=C=O → NC(=C=C=O)C1=CS1: 85 ± 3, -77 ± 2
- O=C=C(OC1=CCC1)C(=O)Br → C=CC(=C)OC(=C=O)C(=O)Br: 152 ± 3, -37 ± 3
- N=C1CCSC2=C1SCN2 → C=[NH+]C1=C([S-])C(=N)CCS1: 182 ± 3, 93 ± 3
- CC1=N/C(=C(\C)O)C1 → C=C(C)N=C=C(C)O: 189 ± 2, 53 ± 2
- CC(C)(Br)C1=NNCC1 → C=[NH+][N-]C(=C)C(C)(C)Br: 286 ± 3, 166 ± 3